Isomers, calculated energies in kcal/mol (gas phase, no zero-point energy; best shapes found; ±0.5 kcal/mol)

NC1=CNCC1=S < N=C1CNCC1=S < CNCC(=S)C#N < C=NCC(=N)C=S < N=C1CN2CC12S
0.0, 12.4, 18.5, 27.0, 43.2

CCCCC(C)(C)C(=O)O < C=C(CCCC)C(C)(O)O < CCCC[C@]1(C)O[C@@]1(C)O
0.0, 25.2, 33.3

COC(=C\C(C)C)/C=N/O < COC1C[N+]([O-])=C1C(C)C < CO/C(=C\C(C)C)CN=O
0.0, 11.9, 18.3

CN1C[C@H](O)[C@@]1(C)O < CN(O)C(C)(C)C=O < CC(C)N(O)CC=O < CC1(C)C(O)CN1O
0.0, 23.0, 24.1, 30.5